[R]C1CCCC1=O ([1,3] hydrogen shift): computed barriers for 34 substituents R (electronic energies, gas phase; closed-shell steps only; lowest routes found; ±0.5 kcal/mol)

R = cyclopropyl: O=C1CCCC1C1CC1 → OC1=CCCC1C1CC1

| R | barrier relative to R = H (kcal/mol) | reaction energy (kcal/mol) |
|---|---|---|
| methylsulfinyl | -29.0 | 10.8 |
| methylsulfonyl | -19.1 | 8.1 |
| methoxy | -2.0 | 9.4 |
| fluoro | -1.9 | 6.5 |
| trifluoromethoxy | -1.4 | 6.7 |
| trimethylsilyl | -1.3 | 13.5 |
| methyl | -0.9 | 11.8 |
| amino | -0.9 | 8.6 |
| ethyl | -0.6 | 11.7 |
| silyl | -0.5 | 12.8 |
| chloro | -0.4 | 7.9 |
| tert-butyl | -0.3 | 12.1 |
| 2-hydroxyethyl | -0.3 | 11.8 |
| 4-methoxyphenyl | -0.1 | 10.9 |
| H | 0.0 | 11.5 |
| cyclopropyl | 0.1 | 11.2 |
| isopropenyl | 0.2 | 10.8 |
| cyano | 0.4 | 9.8 |
| methoxymethyl | 0.4 | 12.1 |
| trifluoromethyl | 0.4 | 9.4 |
| 4-pyridyl | 0.5 | 10.3 |
| oxiranyl | 0.6 | 9.2 |
| acetoxy | 0.6 | 5.3 |
| acetyl | 0.8 | 10.5 |
| chloromethyl | 0.9 | 11.2 |
| formyl | 1.0 | 10.4 |
| mercapto | 1.1 | 9.4 |
| methoxycarbonyl | 1.2 | 8.6 |
| carboxymethyl | 1.2 | 11.8 |
| dihydroxyboryl | 1.4 | 15.0 |
| methylthio | 1.4 | 9.6 |
| bromo | 1.8 | 9.0 |
| hydroxy | 1.9 | 10.3 |
| 2-oxopropyl | 2.2 | 10.2 |
(R = H: 75.8 kcal/mol)